Computed reactions, easiest found (gas phase, electronic energies; reactants and products apart; ±0.02 eV)

reaction, reaction energy, barrier (eV)
C#[N+][O-].CC(=O)CC=O>>CC(=O)CC1OC=NO1,-1.61,0.55
C#[N+][O-].CC(=O)CC=O>>CC1(CC=O)OC=NO1,-1.53,0.63
C#[N+][O-].O=CCCl>>ClCC1OC=NO1,-1.62,0.57
C#[N+][O-].O=CCCl>>O/N=C\O/C=C/Cl,-0.66,1.39
C#[N+][O-].O=CCCl>>[C-]#[N+]OC(O)CCl,-0.06,1.41
C#[N+][O-].O=CCCl>>O=C(/C=N\O)CCl,-1.53,1.47
C#CCC=O.C#[N+][O-]>>O=CCc1ccno1,-3.51,0.56
C#CCC=O.C#[N+][O-]>>C#CCC1OC=NO1,-1.60,0.63
C#CCC=O.C#[N+][O-]>>C=NOC#CCC=O,-0.54,1.88
C#CCC=O.C#[N+][O-]>>C#CCC=O.[C-]#[N+]O,0.64,2.70
COC=O.c1ccoc1>>CO[C@@H]1O[C@H]2C=C[C@@H]1O2,0.85,1.74
COC=O.c1ccoc1>>CO[C@@H]1O[C@@H]2C=C[C@H]1O2,0.84,1.74
COC=O.c1ccoc1>>COC(=O)C1C=CCO1,-0.25,2.19
COC=O.c1ccoc1>>CO[C@@H]1OC=C[C@@H]1C=O,0.37,2.67
COC=O.c1ccoc1>>O=COCC1C=CCO1,-0.22,2.79
COC=O.c1ccoc1>>CO.O=Cc1ccco1,0.41,3.11
COC=O.c1ccoc1>>CO.O=Cc1ccoc1,0.43,3.20
COC=O.c1ccoc1>>C#C[C@@H](C=O)[C@@H](O)OC,1.35,3.71
O=CC(=O)O.c1ccoc1>>O=C(O)[C@@H]1O[C@H]2C=C[C@@H]1O2,-0.02,0.86
O=CC(=O)O.c1ccoc1>>O=CC(=O)OC1CC=CO1,-0.01,2.01
O=CC(=O)O.c1ccoc1>>O=C(O)C(=O)C1C=CCO1,-0.27,2.03
O=CC(=O)O.c1ccoc1>>O=C(O)C(O)c1ccoc1,-0.92,3.05
N#CC=O.c1ccoc1>>N#C[C@@H]1O[C@H]2C=C[C@@H]1O2,-0.11,0.78
N#CC=O.c1ccoc1>>N#CC(=O)C1C=CCO1,-0.44,1.84
N#CC=O.c1ccoc1>>O=C=C=NC1C=COC1,1.43,2.17
N#CC=O.c1ccoc1>>N#C[C@@H]1OC=C[C@@H]1C=O,-0.44,2.41
N#CC=O.c1ccoc1>>C1=CO[C@@H]2C=CO[C@@H]2N=1,1.90,2.46